Calculated start, saddle point and product (gas phase, no zero-point energy; ±0.8 kcal/mol)

FC(F)(F)c1ccc(C[S-])cc1 → FC(F)(F)c1ccc([CH-]S)cc1 ([1,2] hydrogen shift)

18
reactant, positions in Å
C 0.177 2.918 0.075
S -0.421 3.766 1.558
C 0.078 1.406 0.052
C 0.535 0.698 -1.066
C 0.454 -0.683 -1.132
C -0.096 -1.389 -0.061
C -0.184 -2.873 -0.155
F -0.969 -3.281 -1.175
F 1.015 -3.448 -0.377
F -0.678 -3.442 0.952
C -0.552 -0.704 1.058
C -0.462 0.684 1.111
H -0.364 3.272 -0.810
H 1.230 3.163 -0.105
H 0.961 1.249 -1.897
H 0.812 -1.216 -2.003
H -0.977 -1.254 1.886
H -0.805 1.258 1.964

18
transition state, 44 kcal/mol above the reactant
C 0.283 2.807 0.104
S -0.388 3.846 1.494
C 0.172 1.416 0.070
C 0.795 0.664 -0.982
C 0.688 -0.701 -1.066
C -0.045 -1.432 -0.110
C -0.176 -2.889 -0.250
F -0.956 -3.278 -1.299
F 1.006 -3.517 -0.474
F -0.716 -3.482 0.832
C -0.654 -0.726 0.933
C -0.550 0.647 1.035
H -0.977 3.567 0.208
H 0.954 3.324 -0.565
H 1.367 1.201 -1.730
H 1.179 -1.225 -1.876
H -1.212 -1.268 1.685
H -1.015 1.168 1.859

18
product, 15 kcal/mol relative to the reactant
C 0.329 2.791 0.068
S -0.474 3.816 1.225
C 0.215 1.406 0.047
C 0.937 0.631 -0.927
C 0.848 -0.736 -0.992
C 0.039 -1.460 -0.094
C -0.107 -2.911 -0.241
F -0.894 -3.294 -1.292
F 1.068 -3.553 -0.469
F -0.658 -3.506 0.836
C -0.679 -0.734 0.866
C -0.600 0.639 0.944
H -1.712 3.960 0.692
H 0.928 3.286 -0.684
H 1.574 1.157 -1.628
H 1.415 -1.271 -1.746
H -1.312 -1.265 1.566
H -1.163 1.165 1.703

Changing bonds at start, saddle and product (Å; atoms numbered as listed): C1-H13 1.10, 1.48, 2.43; S2-H13 2.42, 1.44, 1.36